Calculated reactions (gas phase, no zero-point energy; relative to separate molecules; closed-shell steps only; machine-learned potential)

C/C(C#CC#N)=C/C=S

| product | barrier (kJ/mol) | kind |
|---|---|---|
| CC(C#CC#N)C1=CS1 | 321 ± 3 |  |

C=C1C[C@H]2CS[C@]1(O)C2

| product | barrier (kJ/mol) | kind |
|---|---|---|
| C[C@@]12C[C@@H](CS1)CC2=O | 214 ± 3 |  |
| C=C1CC(CS)CC1=O | 216 ± 3 |  |
| C=C1CC(C[S-])CC1=[OH+] | 222 ± 9 | ring opening |
| C=CCC1CSC(=O)C1 | 337 ± 3 |  |
| C=C1CC(C)CSC1=O | 341 ± 3 |  |
| C=C(C)C1(O)C=CCS1 | 343 ± 9 |  |

N=C1C=NCC(N)=C1F

| product | barrier (kJ/mol) | kind |
|---|---|---|
| N=C1[C@H]2N=C[C@H](N)[C@@]12F | 259 ± 3 |  |
| Nc1cncc(N)c1F | 359 ± 3 | [1,5] hydrogen shift |
| N=C1CN=CC(N)=C1F | 366 ± 3 | [1,5] hydrogen shift |
| N#C/C=N\C/C(N)=C\F | 400 ± 9 |  |

CN(Cl)C(OO)C(=O)O

| product | barrier (kJ/mol) | kind |
|---|---|---|
| CN(Cl)C1OOC1=O.O | 222 ± 3 | loss of water |
| C=NC(OO)C(=O)O.Cl | 249 ± 9 | loss of hydrogen chloride |

C=COC(C)(N)CC

| product | barrier (kJ/mol) | kind |
|---|---|---|
| CC=O.CCC(C)=N | 128 ± 2 | loss of acetaldehyde |
| C=CO.CCC(C)=N | 161 ± 2 |  |
| C=C(N)CC.CC=O | 162 ± 2 | loss of acetaldehyde |
| C/C=C(\C)N.CC=O | 163 ± 2 | loss of acetaldehyde |
| C/C=C(/C)N.C=CO | 168 ± 2 |  |
| CC[C@]1(C)N[C@@H](C)O1 | 311 ± 2 |  |
| C=COC(C)([NH3+])[CH-]C | 325 ± 2 | [1,3] hydrogen shift |

CC/C(BOC)=N\NC

| product | barrier (kJ/mol) | kind |
|---|---|---|
| C.C=C(BOC)/N=N/C | 290 ± 3 | loss of methane |
| CC.CN=[N+]=C=[BH-]OC | 328 ± 3 | loss of ethane |

C/C=C(\F)[NH2+][BH-]1CC/C1=N/C

| product | barrier (kJ/mol) | kind |
|---|---|---|
| C/C=C(\F)NB/C(CC)=N\C | 135 ± 3 |  |
| C/C=C(\F)NBC1(NC)CC1 | 176 ± 3 |  |
| C=CC1(F)[NH2+][BH-]2CCC21NC | 194 ± 3 |  |
| CC=C=[NH+][BH-]1CC/C1=N/C.F | 259 ± 3 | loss of hydrogen fluoride |
| C/C=C(\F)[NH2+][BH-]1CC1/C=N/C | 291 ± 3 |  |

BC(=C=S)NC.C=C/C=C1\CO1

| product | barrier (kJ/mol) | kind |
|---|---|---|
| C/[NH+]=C1/[BH2-]CC=CC2(CO2)C1=S | -10 ± 4 | [4+3] cycloaddition |
| B/C(=N/C)C(=S)C(C)/C=C1\CO1 | 157 ± 4 | addition |